Computed reactions and barriers (gas phase, electronic energies; products apart; closed-shell steps only)

CCC[C@H]1C[O:1][C@H:2]([CH3:3])[C@H](C)[SiH2]1 → CCC[C@@H](C[OH:1])[SiH2][C@@H](C)[CH:2]=[CH2:3] (rearrangement): broken O1-C2, C3-H4; formed O1-H4; activation energy 2.90 ± 0.03 eV   ΔE = 0.58 ± 0.03 eV

---

O=C=NC1=C(O)[NH:1][N:2]1Cl → O=C=N/C(C(O)=[NH:1])=[N:2]\Cl (ring opening): broken N1-N2; activation energy 0.57 ± 0.03 eV   ΔE = -2.42 ± 0.03 eV

O=C=NC1=C(O)[NH:1][N:2]1[Cl:3] → O=C=NC1=[N:2][N:1]=C1O.[ClH:3] (loss of hydrogen chloride): broken N1-H4, N2-Cl3; formed Cl3-H4; activation energy 0.81 ± 0.03 eV   ΔE = -0.21 ± 0.03 eV

O=C=NC1=[C:1](O)N[N:2]1[Cl:3] → O=C=NC1=[N:2]N[C:1]1(O)[Cl:3] ([1,3] shift of a group): broken N2-Cl3; formed C1-Cl3; activation energy 1.21 ± 0.03 eV   ΔE = -1.50 ± 0.03 eV

O=[C:1]=[N:2][C:3]1=C([OH:4])NN1Cl → O=[C:1]1[NH:2][C:3]12C(=[O:4])NN2Cl (rearrangement): broken O4-H5; formed C1-C3, N2-H5; activation energy 2.21 ± 0.03 eV   ΔE = 0.50 ± 0.03 eV

---

C[NH:1][C@@:2]1(P)CC[C@@H:3]1C → C/[N:1]=[C:2](\P)CC[CH2:3]C (rearrangement): broken N1-H4, C2-C3; formed C3-H4; activation energy 2.43 ± 0.09 eV   ΔE = -0.45 ± 0.02 eV

C[C@H]1CC[C@@:2]1([NH:1]C)[PH2:3] → CC1CC/[C:2]1=[N:1]/C.[PH3:3] (fragmentation): broken N1-H4, C2-P3; formed P3-H4; activation energy 2.58 ± 0.09 eV   ΔE = 0.69 ± 0.02 eV

C[C@H]1CC[C@@:2]1([NH:1]C)[PH2:3] → CC1CC/[C:2]1=[N:1]\C.[PH3:3] (fragmentation): broken N1-H4, C2-P3; formed P3-H4; activation energy 2.67 ± 0.09 eV   ΔE = 0.65 ± 0.02 eV

C[C@H]1C[CH2:3][C@:2]1(P)[NH:1]C → CC(C[CH3:3])/[C:2](P)=[N:1]/C (rearrangement): broken N1-H4, C2-C3; formed C3-H4; activation energy 3.78 ± 0.03 eV   ΔE = -0.49 ± 0.02 eV

---

CC/C([S:3][CH2:2][CH3:1])=[CH:4]/N → CCC(=[S:3])[CH2:4]N.[CH2:1]=[CH2:2] (loss of ethylene): broken C1-H5, C2-S3; formed C4-H5; activation energy 2.21 ± 0.02 eV   ΔE = 1.23 ± 0.02 eV

CC/[C:3](=C/[NH2:4])[S:2][CH2:1]C → CC[C:3](C=[NH:4])([CH2:1]C)[SH:2] (rearrangement): broken C1-S2, N4-H5; formed C1-C3, S2-H5; activation energy 2.77 ± 0.02 eV   ΔE = 0.10 ± 0.02 eV

CC/C(=C/[NH2:3])[S:2][CH2:1]C → CCC(C=[NH:3])=[S:2].C[CH3:1] (loss of ethane): broken C1-S2, N3-H4; formed C1-H4; activation energy 2.79 ± 0.09 eV   ΔE = 0.82 ± 0.02 eV

CCS/[C:1](=C\[NH2:2])CC → CCS[CH:1](C=[NH:2])CC ([1,3] hydrogen shift): broken N2-H3; formed C1-H3; activation energy 3.06 ± 0.02 eV   ΔE = 0.10 ± 0.02 eV

CC[S:1]/[C:2](=C\N)[CH2:3]C → CC[SH:1].C[CH:3]=[C:2]=CN (fragmentation): broken S1-C2, C3-H4; formed S1-H4; activation energy 3.75 ± 0.02 eV   ΔE = 1.78 ± 0.02 eV

CC/[C:2](SC[CH3:1])=[CH:3]/N → CC[C:2]1([CH2:3]N)SC[CH2:1]1 (rearrangement): broken C1-H4; formed C1-C2, C3-H4; activation energy 4.47 ± 0.03 eV   ΔE = 0.19 ± 0.02 eV

---

C=C(C(C)=S)[C:1](OC)([CH3:2])[Cl:3] → C=C(C(C)=S)[C:1](OC)=[CH2:2].[ClH:3] (loss of hydrogen chloride): broken C1-Cl3, C2-H4; formed Cl3-H4; activation energy 1.54 ± 0.03 eV   ΔE = 0.65 ± 0.03 eV

CC(=S)C(=[CH2:1])[C:2](C)(Cl)[O:3][CH3:4] → CC(=S)/C([CH3:1])=[C:2](\C)Cl.[O:3]=[CH2:4] (loss of formaldehyde): broken C2-O3, C4-H5; formed C1-H5; activation energy 2.13 ± 0.03 eV   ΔE = 0.45 ± 0.03 eV

CC(=S)C(=[CH2:1])[C:2](C)(Cl)[O:3][CH3:4] → CC(=S)/C([CH3:1])=[C:2](/C)Cl.[O:3]=[CH2:4] (loss of formaldehyde): broken C2-O3, C4-H5; formed C1-H5; activation energy 2.24 ± 0.03 eV   ΔE = 0.47 ± 0.03 eV

CC(C(C(C)(Cl)O[CH3:3])=[CH2:1])=[S:2] → C/C(=C1\C(C)(Cl)O[CH2:3][CH2:1]1)[SH:2] (rearrangement): broken C3-H4; formed C1-C3, S2-H4; activation energy 2.84 ± 0.03 eV   ΔE = -0.96 ± 0.03 eV

COC(C)(Cl)[C:2](C([CH3:3])=[S:4])=[CH2:1] → CO[C@@](C)(Cl)[C@:2]1([CH3:1])C(=[CH2:3])[S:4]1 (rearrangement): broken C3-H5; formed C1-H5, C2-S4; activation energy 2.86 ± 0.09 eV   ΔE = 0.12 ± 0.03 eV

COC(Cl)([C:2](C(C)=S)=[CH2:1])[CH3:3] → CO[C@@]1(Cl)[C@:2](C(C)=S)([CH3:1])[CH2:3]1 (rearrangement): broken C3-H4; formed C1-H4, C2-C3; activation energy 3.15 ± 0.09 eV   ΔE = 0.33 ± 0.03 eV

---

OC[N:1]1C=C=[CH:2][C:3](F)=[N:4]1 → F[C:3]#[N:4].OC/[N:1]=C/C#[CH:2] (retro-[4+2] cycloaddition): broken N1-N4, C2-C3; activation energy 2.14 ± 0.03 eV   ΔE = 0.84 ± 0.03 eV

FC1=N[N:3]([CH2:2][OH:1])C=[C:4]=C1 → Fc1c[cH:4]c[n:3]n1.[O:1]=[CH2:2] (loss of formaldehyde): broken O1-H5, C2-N3; formed C4-H5; activation energy 2.32 ± 0.03 eV   ΔE = -1.28 ± 0.03 eV

OCN1C=[C:1]=[CH:2]C(F)=N1 → OC[N+]1=C[CH:1]=[C:2]=C(F)[N-]1 ([1,2] hydrogen shift): broken C2-H3; formed C1-H3; activation energy 3.05 ± 0.03 eV   ΔE = -0.07 ± 0.03 eV

---

NC[C:1]1([S:2]CCl)C[NH:3]1 → ClC[SH:2].NC[C:1]1=[N:3]C1 (fragmentation): broken C1-S2, N3-H4; formed S2-H4; activation energy 2.62 ± 0.02 eV   ΔE = 1.33 ± 0.02 eV

NC[C:1]1(SCCl)[CH2:2][NH:3]1 → NC[CH:1](SCCl)[CH:2]=[NH:3] (rearrangement): broken C1-N3, C2-H4; formed C1-H4; activation energy 2.67 ± 0.09 eV   ΔE = -0.48 ± 0.02 eV

NC[C:1]1(SCCl)[CH2:2][NH:3]1 → NC/[C:1](SCCl)=[N:3]\[CH3:2] (rearrangement): broken C1-C2, N3-H4; formed C2-H4; activation energy 2.98 ± 0.02 eV   ΔE = -0.43 ± 0.02 eV

N[CH2:1][C:2]1([S:3]CCl)CN1 → ClC[SH:3].N/[CH:1]=[C:2]1/CN1 (fragmentation): broken C1-H4, C2-S3; formed S3-H4; activation energy 3.28 ± 0.02 eV   ΔE = 1.52 ± 0.02 eV

---

C1=NCC[C:2]2(CN[O:3]2)N1[NH2:1] → C1=NCC[C-:2](CN[OH:3])[N+]1=[NH:1] (rearrangement): broken N1-H4, C2-O3; formed O3-H4; activation energy 1.70 ± 0.03 eV   ΔE = 0.63 ± 0.03 eV

NN1C=NCC[C:1]12CN[O:2]2 → N[N+]1=[C:1](CN[O-:2])CCN=C1 (ring opening): broken C1-O2; activation energy 1.99 ± 0.09 eV   ΔE = 1.40 ± 0.09 eV

NN1C=NCC[C:1]12[CH2:2][NH:3][O:4]2 → NN1C=NCC[C:1]1=[O:4].[CH2:2]=[NH:3] (retro-[2+2] cycloaddition): broken C1-C2, N3-O4; activation energy 2.88 ± 0.09 eV   ΔE = -1.83 ± 0.03 eV